Calculated barriers for different R in [R]CC(=O)O with methanethiol (addition) (electronic energies, gas phase; relative to separate molecules; lowest routes found; ±2 kJ/mol)

R = hydroxy: CS.O=C(O)CO → CSC(O)(O)CO

| R | barrier (kJ/mol) | reaction energy (kJ/mol) |
|---|---|---|
| difluoromethyl | 179 | +17 |
| 4-pyridyl | 161 | +5 |
| H | 167 | +17 |
| methoxy | 176 | 0 |
| formyl | 173 | -1 |
| fluoro | 173 | -2 |
| isopropyl | 169 | +23 |
| hydroxymethyl | 181 | +22 |
| ethynyl | 164 | +1 |
| 2-hydroxyethyl | 186 | +26 |
| cyano | 164 | -2 |
| hydroxy | 171 | +13 |
| bromo | 165 | -5 |
| oxiranyl | 165 | +8 |
| 2-oxopropyl | 173 | +6 |